Calculated reaction path (electronic energies, gas phase; ±0.8 kcal/mol)

N#C[C@H]1C=CCC[C@H]1CCO → N#C[C@H]1C[C@@H]2CC[C@H]1CCO2

Start (Å)
C 0.32 -1.93 0.40
C -0.62 -1.65 -0.51
C -1.45 -0.40 -0.44
C -0.81 0.74 0.39
C -0.29 0.14 1.70
C 0.67 -1.03 1.55
C -1.84 0.06 -1.78
N -2.18 0.41 -2.83
C 0.17 1.66 -0.35
C 1.58 1.18 -0.69
O 1.65 0.17 -1.68
H 0.88 -2.86 0.30
H -0.83 -2.34 -1.31
H -2.39 -0.66 0.06
H -1.64 1.40 0.66
H 0.17 0.93 2.30
H -1.16 -0.21 2.27
H 1.70 -0.69 1.42
H 0.67 -1.62 2.47
H -0.30 2.00 -1.28
H 0.30 2.55 0.28
H 2.12 2.03 -1.11
H 2.12 0.89 0.21
H 1.24 -0.62 -1.33

Saddle point (Å), 55.0 kcal/mol above the start
C 0.67 -1.54 0.06
C -0.45 -1.39 -0.81
C -1.49 -0.38 -0.38
C -0.82 0.78 0.39
C -0.24 0.21 1.69
C 0.73 -0.97 1.45
C -2.23 0.13 -1.54
N -2.81 0.55 -2.44
C 0.21 1.55 -0.44
C 1.63 0.99 -0.50
O 1.70 -0.35 -0.97
H 1.31 -2.39 -0.11
H -0.77 -2.24 -1.39
H -2.24 -0.82 0.29
H -1.61 1.48 0.67
H 0.28 1.00 2.23
H -1.06 -0.12 2.32
H 1.75 -0.71 1.69
H 0.46 -1.80 2.11
H -0.17 1.66 -1.46
H 0.29 2.56 -0.03
H 2.23 1.62 -1.16
H 2.10 1.03 0.49
H 0.60 -0.69 -1.43

Product (Å), -10.8 kcal/mol from the start
C 0.92 -1.26 -0.15
C -0.40 -1.33 -0.92
C -1.44 -0.31 -0.40
C -0.78 0.82 0.39
C -0.18 0.20 1.66
C 0.70 -1.03 1.34
C -2.26 0.21 -1.50
N -2.89 0.64 -2.36
C 0.27 1.58 -0.44
C 1.67 1.02 -0.32
O 1.81 -0.32 -0.75
H 1.43 -2.22 -0.28
H -0.82 -2.34 -0.84
H -2.13 -0.82 0.28
H -1.56 1.53 0.68
H 0.39 0.96 2.19
H -1.00 -0.09 2.32
H 1.66 -0.95 1.84
H 0.22 -1.93 1.73
H -0.03 1.62 -1.48
H 0.31 2.62 -0.08
H 2.35 1.59 -0.95
H 2.03 1.11 0.71
H -0.18 -1.15 -1.97

Changing bonds at start, saddle and product (Å; atoms numbered as listed): O11–H24 0.96, 1.25, 2.48; C1–O11 3.24, 1.89, 1.42; C2–H24 2.28, 1.41, 1.09